Calculated relative energies of isomers, eV (gas phase, electronic energies; best shapes found; ±0.03 eV)

CCC(CC)C/N=C\F  0.00
C=CC(CC)CNCF  0.26
CC[C@H]1CN(CF)[C@@H]1C  0.38